Computed reactions, easiest found (electronic energies, gas phase; reactants and products apart; closed-shell steps only; from a machine-learned potential)

{
  "reactant": "CCC1=C(SN)CCO1",
  "reactions_kcal_mol": [
    {
      "product": "C/C=C1\\OCCC1=S.N",
      "barrier": 49.7,
      "reaction_energy": 5.5,
      "error": 0.6,
      "type": "loss of ammonia"
    },
    {
      "product": "CCC(=O)C1(SN)CC1",
      "barrier": 52.8,
      "reaction_energy": 3.7,
      "error": 0.6,
      "type": "[1,3] shift of a group"
    },
    {
      "product": "C/C=C(/SN)C(=O)CC",
      "barrier": 67.0,
      "reaction_energy": -0.3,
      "error": 0.6
    }
  ]
}
{
  "reactant": "C=C(O)CC=N.CC1SSC1=S",
  "reactions_kcal_mol": [
    {
      "product": "C[C@@H]1SS[C@]1(S)CC(=O)CC=N",
      "barrier": 18.7,
      "reaction_energy": -17.1,
      "error": 0.8,
      "type": "addition"
    },
    {
      "product": "C[C@@H]1SS[C@](O)(CC=N)CC1=S",
      "barrier": 33.0,
      "reaction_energy": -28.4,
      "error": 0.9
    },
    {
      "product": "C=C(CC=N)OC(=S)C(C)SS",
      "barrier": 44.7,
      "reaction_energy": -9.5,
      "error": 0.8
    },
    {
      "product": "C=C(CC=N)OS[C@@H]1SS[C@H]1C",
      "barrier": 63.5,
      "reaction_energy": 9.2,
      "error": 0.9,
      "type": "addition"
    }
  ]
}
{
  "reactant": "CC12CC=C(CCS1)O2",
  "reactions_kcal_mol": [
    {
      "product": "CC1=[O+]C(CC[S-])=CC1",
      "barrier": 43.3,
      "reaction_energy": 38.9,
      "error": 2.1,
      "type": "ring opening"
    },
    {
      "product": "Cc1ccc(CCS)o1",
      "barrier": 43.3,
      "reaction_energy": -25.7,
      "error": 0.7
    },
    {
      "product": "C[C@@]12C[C@H]1C(=O)CCS2",
      "barrier": 52.4,
      "reaction_energy": 7.1,
      "error": 2.1,
      "type": "[1,3] shift of a group"
    },
    {
      "product": "C[C@@]12O[C@]3(CCS1)C[C@@H]32",
      "barrier": 72.1,
      "reaction_energy": 21.4,
      "error": 0.6
    },
    {
      "product": "CC1(O)CC=C=CCS1",
      "barrier": 77.1,
      "reaction_energy": 13.1,
      "error": 0.7
    }
  ]
}
{
  "reactant": "F[C@@H]1O[C@@H]1Cl.O=C(F)CSS",
  "reactions_kcal_mol": [
    {
      "product": "F[C@@H]1O[C@](F)(CSS)O[C@@H]1Cl",
      "barrier": 49.7,
      "reaction_energy": -30.9,
      "error": 0.8
    }
  ]
}
{
  "reactant": "CC=C=CC(N)N",
  "reactions_kcal_mol": [
    {
      "product": "CC=C=CC=N.N",
      "barrier": 58.2,
      "reaction_energy": 9.9,
      "error": 0.5,
      "type": "loss of ammonia"
    },
    {
      "product": "CC=C=[C-]C(N)[NH3+]",
      "barrier": 62.2,
      "reaction_energy": 55.9,
      "error": 0.5,
      "type": "[1,3] hydrogen shift"
    },
    {
      "product": "C/C=C/[C@@H]1N[C@H]1N",
      "barrier": 64.8,
      "reaction_energy": -0.8,
      "error": 2.1
    }
  ]
}
{
  "reactant": "C/N=C(\\NO)C(C)(C)Cl",
  "reactions_kcal_mol": [
    {
      "product": "C=C(C)/C(=N/C)NO.Cl",
      "barrier": 46.2,
      "reaction_energy": 19.5,
      "error": 0.6,
      "type": "loss of hydrogen chloride"
    },
    {
      "product": "C=NC(=N)C(C)(C)Cl.O",
      "barrier": 51.3,
      "reaction_energy": -25.9,
      "error": 2.1,
      "type": "loss of water"
    },
    {
      "product": "C=NC(NO)=C(C)C.Cl",
      "barrier": 61.7,
      "reaction_energy": 23.1,
      "error": 0.6,
      "type": "loss of hydrogen chloride"
    },
    {
      "product": "CN1C(C(C)(C)Cl)N1O",
      "barrier": 73.9,
      "reaction_energy": 29.2,
      "error": 0.6
    }
  ]
}
{
  "reactant": "CC(C)/C(O)=N/C(=S)Cl",
  "reactions_kcal_mol": [
    {
      "product": "CC(C)C(=O)/N=C(\\S)Cl",
      "barrier": 5.4,
      "reaction_energy": 2.4,
      "error": 0.6,
      "type": "[1,5] hydrogen shift"
    },
    {
      "product": "C[C@@H]1C[C@]1(O)/N=C(\\S)Cl",
      "barrier": 50.6,
      "reaction_energy": 30.1,
      "error": 0.6
    }
  ]
}
{
  "reactant": "CCSC#CNF",
  "reactions_kcal_mol": [
    {
      "product": "CCSC(F)=C=N",
      "barrier": 26.6,
      "reaction_energy": -51.6,
      "error": 2.1,
      "type": "[1,3] shift of a group"
    },
    {
      "product": "C=C.FNC=C=S",
      "barrier": 42.3,
      "reaction_energy": 13.3,
      "error": 0.5,
      "type": "loss of ethylene"
    }
  ]
}